Calculated barriers (electronic energies, gas phase; relative to separate molecules; closed-shell steps only)

reaction, barrier (kJ/mol)
C1=CCC=C1.OCCCl -> ClCCOC1C=CCC1 | 214 ± 3
C1=CCC=C1.OCCCl -> OC[C@H](Cl)[C@@H]1C=CCC1 | 217 ± 3
C1=CCC=C1.OCCCl -> O[C@H](CCl)[C@@H]1C=CCC1 | 219 ± 9
C1=CCC=C1.OCCCl -> OC[C@H](Cl)[C@H]1C=CCC1 | 219 ± 3
C1=CCC=C1.OCCCl -> ClCCOC1CC=CC1 | 232 ± 3
C1=CCC=C1.OCCCl -> OCC[C@H]1C=C[C@@H](Cl)C1 | 280 ± 3
C1=CCC=C1.OB(O)CCl -> OB(O)[C@H](Cl)[C@@H]1C=CCC1 | 189 ± 9
C1=CCC=C1.OB(O)CCl -> OB(O)C[C@H]1CC=C[C@H]1Cl | 193 ± 3
C1=CCC=C1.OB(O)CCl -> OB(CCl)OC1C=CCC1 | 213 ± 3
C1=CCC=C1.OB(O)CCl -> OB(CCl)OC1CC=CC1 | 240 ± 3
C1=CCC=C1.OB(O)CCl -> CCl.OB(O)C1=CC=CC1 | 269 ± 3
C1=CCC=C1.ClCCl -> ClC(Cl)C1C=CCC1 | 219 ± 2
C1=CCC=C1.ClCCl -> Cl.ClCC1=CC=CC1 | 270 ± 2
C1=CCC=C1.C[Si](C)(C)CCl -> C[Si](C)(CCl)CC1CC=CC1 | 372 ± 4
C1=CCC=C1.C[Si](C)(C)CCl -> C[Si](C)(CCl)CC1C=CCC1 | 386 ± 3
C1=CCC=C1.CC#CCCl -> CC1=C(CCl)[C@H]2C=C[C@@H]1C2 | 85 ± 3
C1=CCC=C1.CC#CCCl -> C=C=C(CCl)C1C=CCC1 | 152 ± 3
C1=CCC=C1.CC#CCCl -> CC(=C=CCl)C1C=CCC1 | 195 ± 9
C=CCCCl.C=[N+]=[N-] -> ClCCC1CN=NC1 | 62 ± 2
C=CCCCl.C=[N+]=[N-] -> ClCCC1CCN=N1 | 63 ± 2
C=CCCCl.C=[N+]=[N-] -> C=NN1CC1CCCl | 123 ± 2
C=CCCCl.C=[N+]=[N-] -> C#[N+][N-]C(C)CCCl | 149 ± 2
C=CCCCl.C=[N+]=[N-] -> C#[N+][N-]CCCCCl | 160 ± 2
C=CCCCl.C=[N+]=[N-] -> C=CCC/N=N\CCl | 200 ± 2
C=[N+]=[N-].FC(F)(F)CCl -> N=NCC(Cl)C(F)(F)F | 234 ± 3
C=[N+]=[N-].FC(F)(F)CCl -> C=NNC(Cl)C(F)(F)F | 248 ± 3
C=[N+]=[N-].FC(F)(F)CCl -> C=NN(Cl)CC(F)(F)F | 293 ± 3
C=[N+]=[N-].COCCl -> C=NNC(Cl)OC | 221 ± 2
C=[N+]=[N-].COCCl -> N#N.[CH2-][O+](C)CCl | 308 ± 2